Calculated reactions, lowest barriers found (electronic energies, gas phase; relative to separate molecules; closed-shell steps only; ±0.7 kcal/mol)

From CN1O[C@H]2C[C@]1(C#N)ON2
* C=N[C@]1(C#N)C[C@H](O)NO1, barrier 52.4 kcal/mol; ΔE = -32.6 kcal/mol
* C=NOC1CC(=C=N)ON1, barrier 63.8 kcal/mol; ΔE = +28.4 kcal/mol
* C=C(O)NO/C(C#N)=N/C, barrier 79.0 kcal/mol; ΔE = -25.3 kcal/mol

From C=CC(=C)C.N=CCCCO
* C/C=C(/C)COCCCC=N, barrier 58.7 kcal/mol; ΔE = -10.8 kcal/mol  (addition)
* C=CC(C)COCCCC=N, barrier 61.7 kcal/mol; ΔE = -8.7 kcal/mol  (addition)

From C=CCC=N.CN
* C=CCC(N)NC, barrier 37.7 kcal/mol; ΔE = -17.2 kcal/mol  (addition)
* CNC(C)CC=N, barrier 49.9 kcal/mol; ΔE = -22.1 kcal/mol  (addition)